Computed reactions and barriers (gas phase, no zero-point energy; relative to separate molecules; closed-shell steps only)

C1OC[PH:1]NO1.C[SiH2][C:2]#[N:3]>>C[SiH2][C:2]([P:1]1COCON1)=[NH:3]
broken P1–H4; formed P1–C2, H4–N3
activation energy 52 ± 1 kcal/mol, energy change +1 ± 1 kcal/mol

C1OC[O:2][NH:1]P1.C[SiH2:3]C#N>>C[SiH:3](C#N)[O:2]COCP[NH2:1]
broken N1–O2, Si3–H4; formed N1–H4, O2–Si3
activation energy 61 ± 2 kcal/mol, energy change -86 ± 1 kcal/mol

C1OC[PH:1]NO1.C[SiH2][C:2]#[N:3]>>C[SiH2]/[CH:2]=[N:3]/[P:1]1COCON1
broken P1–H4; formed P1–N3, H4–C2
activation energy 66 ± 1 kcal/mol, energy change -4 ± 1 kcal/mol


C1CP[C:4](=[S:3])C1.NCC(=[CH2:1])[OH:2]>>NCC([CH2:1][C:4]1([SH:3])CCCP1)=[O:2]
broken O2–H5; formed C1–C4, H5–S3
activation energy 15 ± 1 kcal/mol, energy change -28 ± 1 kcal/mol


C1=[CH:3][C:4]12C[SiH2:5]2.C[C@@H]1[C@@H](Cl)[C:1]1=[S:2]>>C[C@@H]1[C@@H](Cl)[C@:1]12[S:2][C@@H:3]1C=[C:4]1C[SiH2:5]2
broken C4–Si5; formed C1–Si5, S2–C3
activation energy 7 ± 1 kcal/mol, energy change -83 ± 1 kcal/mol

C1=CC12C[SiH2:3]2.C[C@@H]1[C@@H](Cl)[C:1]1=[S:2]>>C[C@@H]1[C@@H](Cl)[C@@H:1]1[S:2][Si@@H:3]1CC12C=C2
broken Si3–H4; formed C1–H4, S2–Si3
activation energy 22 ± 1 kcal/mol, energy change -55 ± 1 kcal/mol


C#[C:1][O:2]C(C(C)=O)=[S:3]>>C#[C:1][S:3]C(C(C)=O)=[O:2]
broken C1–O2; formed C1–S3
activation energy 38 ± 1 kcal/mol, energy change -25 ± 1 kcal/mol

CC(=O)[C:3](=S)[O:2]C#[CH:1]>>CC(=O)[C:3](=S)[CH:1]=C=[O:2]
broken O2–C3; formed C1–C3
activation energy 43 ± 1 kcal/mol, energy change -48 ± 1 kcal/mol

C#COC(=S)C([CH3:1])=[O:2]>>C#COC(=S)C(=[CH2:1])[OH:2]
broken C1–H3; formed O2–H3
activation energy 71 ± 1 kcal/mol, energy change +3 ± 1 kcal/mol


C=[C:1]1C(O)[C:3](C)=C=[N:2]1>>C=[C:1]1[C@H](O)[C@:3]1(C)C#[N:2]
broken C1–N2; formed C1–C3
activation energy 28 ± 2 kcal/mol, energy change -45 ± 2 kcal/mol

OC1C([CH3:2])=C=NC1=[CH2:1]>>OC1C([CH3:1])=N[C]C1=[CH2:2]
broken C2–H3; formed C1–H3
activation energy 48 ± 2 kcal/mol, energy change -2 ± 2 kcal/mol


C1CC([OH:1])=[N:2]C1.N=N[C:3](F)=[O:4]>>N=N[C:3](F)([N:2]1CCCC1=[O:1])[OH:4]
broken O1–H5; formed N2–C3, H5–O4
activation energy -5 ± 1 kcal/mol, energy change -29 ± 1 kcal/mol

FC(N=[NH:2])=[O:3].OC1=NCC[CH2:1]1>>OC1=NCC[CH:1]1[NH:2]/N=C(/F)[OH:3]
broken C1–H4; formed C1–N2, H4–O3
activation energy 55 ± 1 kcal/mol, energy change -18 ± 1 kcal/mol